Computed reactions, easiest found (electronic energies, gas phase; products apart; closed-shell steps only; ±0.5 kcal/mol)

reaction, reaction energy, barrier (kcal/mol)
CC(C)C(C)(O)C(C)C>>CC(=O)C(C)C.CCC  7.8  84.2
CC(C)C(C)(O)C(C)C>>C.CC(C)C(=O)C(C)C  4.5  98.5
CC(C)C(C)(O)C(C)C>>C=C(O)C(C)C.CCC  18.9  111.6
CC(C)C(C)(O)C(C)C>>CC(C)=C(C)O.CCC  18.6  111.9
C#C[C@]12N[C@@]1(O)S2>>C#CC(=S)C(=N)O  -54.2  8.1
C#C[C@]12N[C@@]1(O)S2>>C#CC(=N)C(O)=S  -55.4  8.2
C#C[C@]12N[C@@]1(O)S2>>C=C=C1NC(=O)S1  -66.0  18.6
CN(C)N(C)CN>>C=N.CNN(C)C  21.1  58.4
CN(C)N(C)CN>>[CH2-][NH+](CN)N(C)C  57.9  87.1
CN(C)N(C)CN>>CNCN(C)NC  3.8  98.5